Retro-[2+2] cycloaddition, calculated reaction energy and barrier (electronic energies, gas phase; products apart; closed-shell steps only)

reaction energy, barrier in kcal/mol
- CN[C@]1(C)[C@H](N=O)O[C@@H]1O → CN/C(C)=C\N=O.O=CO: -18.9 ± 0.7, 59.8 ± 2.1
- CNC1(N)CCC1=O → C=C(N)NC.C=C=O: +16.9 ± 0.6, 51.8 ± 0.6
- CCN1SC(=C=S)C1=O → CCN=C=O.S=C=C=S: +12.8 ± 2.2, 46.8 ± 2.1
- O=C1CN2CNCC12 → C1=NCNC1.C=C=O: +12.4 ± 0.6, 50.0 ± 2.1
- CO[C@@H]1CS[C@H]1C → C/C=C/OC.C=S: +30.3 ± 0.5, 61.0 ± 2.1
- C[C@@H]1O[C@@]2(F)CN12 → CC=O.FC1=NC1: +17.1 ± 0.5, 53.3 ± 0.6
- CC(O)=C1COC1 → C=C=C(C)O.C=O: +20.8 ± 0.3, 45.0 ± 2.0
- BrCC1CCC1 → C=C.C=CCBr: +23.7 ± 0.4, 69.1 ± 2.0
- F[C@@](Cl)(Br)O[C@@H]1CCO1 → C=COC(F)(Cl)Br.C=O: +16.6 ± 0.6, 67.5 ± 0.6
- CC1(O)CC(F)=N1 → C=C(C)O.N#CF: +26.4 ± 0.5, 57.2 ± 0.6
- CCC[C@@H]1CC(=O)[C@@H]1C → C=CCCC.CC=C=O: +27.4 ± 0.4, 46.4 ± 0.4
- C=C1NC(O)(S)O1 → C=C=O.N=C(O)S: -0.8 ± 0.5, 31.2 ± 0.5